Calculated reaction path (gas phase, no zero-point energy; ±0.8 kcal/mol)

O=N[O-].O=P(O)(O)OCOC(F)(F)F → O=NOCOP(=O)([O-])O.OC(F)(F)F

18
reactant, positions in Å
C -0.259 -0.090 -0.387
O 0.776 0.684 -0.937
P 2.275 0.168 -0.858
O 2.498 -1.215 -1.227
O 2.758 0.600 0.589
O 3.029 1.200 -1.776
O 0.077 -0.184 1.030
C -0.798 -0.832 1.812
F -1.053 -2.068 1.380
F -0.247 -0.930 3.024
F -1.953 -0.202 1.935
H -0.247 -1.094 -0.801
H -1.204 0.446 -0.534
H 2.109 0.315 1.245
H 2.817 2.110 -1.551
O -2.872 1.237 -0.968
N -3.360 0.067 -1.066
O -4.564 -0.007 -1.366

18
transition state, 11.2 kcal/mol above the reactant
C -0.600 0.137 -0.266
O 0.383 0.931 -0.731
P 1.883 0.366 -0.845
O 2.013 -0.974 -1.379
O 2.462 0.646 0.592
O 2.574 1.472 -1.726
O 0.047 -0.012 1.422
C -0.665 -0.707 2.250
F -0.890 -1.980 1.851
F -0.073 -0.796 3.462
F -1.895 -0.184 2.475
H -0.577 -0.914 -0.488
H -1.507 0.635 0.009
H 1.782 0.372 1.242
H 2.495 2.347 -1.338
O -1.626 0.188 -2.146
N -2.623 -0.593 -1.945
O -3.398 -0.725 -2.893

18
product, -32.8 kcal/mol relative to the reactant
C -1.007 -0.455 -1.084
O 0.092 0.374 -1.270
P 1.547 -0.153 -0.736
O 1.643 -1.600 -0.951
O 1.772 0.464 0.612
O 2.501 0.647 -1.750
O 0.125 1.359 2.208
C -0.370 0.468 3.008
F -1.006 -0.550 2.373
F 0.540 -0.131 3.808
F -1.284 1.018 3.829
H -0.710 -1.502 -1.126
H -1.526 -0.216 -0.158
H 0.820 0.947 1.537
H 2.748 1.471 -1.326
O -1.960 -0.178 -2.112
N -1.694 -0.994 -3.217
O -2.444 -0.766 -4.098

Changing bonds at start, saddle and product (Å; atoms numbered as listed): C1-O7 1.46, 1.81, 3.93; O5-H14 0.97, 0.98, 1.41; C1-O16 2.99, 2.14, 1.43; O7-H14 2.10, 1.79, 1.05


C=CN1C[SiH2]COC1F → C/C=[N+]1\[CH-][SiH2]COC1F ([1,4] hydrogen shift)

19
reactant, positions in Å
C -1.260 -1.559 2.103
C -1.061 -0.322 1.633
N -0.352 0.041 0.484
C 0.139 -1.026 -0.386
Si 1.596 -0.332 -1.359
C 1.181 1.499 -1.276
O -0.266 1.519 -1.345
C -0.896 1.201 -0.178
F -0.795 2.251 0.720
H -0.912 -2.449 1.604
H -1.781 -1.679 3.038
H -1.439 0.531 2.179
H -0.651 -1.449 -1.018
H 0.495 -1.828 0.257
H 1.606 -0.822 -2.751
H 2.887 -0.660 -0.718
H 1.520 1.982 -0.360
H 1.521 2.090 -2.121
H -1.958 1.108 -0.418

19
transition state, 48.6 kcal/mol above the reactant
C -0.949 -1.624 1.871
C -1.368 -0.382 1.349
N -0.768 -0.029 0.204
C 0.163 -0.977 -0.281
Si 1.537 -0.350 -1.336
C 1.238 1.505 -1.243
O -0.203 1.676 -1.354
C -0.902 1.358 -0.243
F -0.525 2.165 0.817
H -1.167 -2.528 1.308
H -1.126 -1.763 2.933
H -1.919 0.377 1.883
H -0.308 -1.910 -0.583
H 0.237 -1.517 1.159
H 1.469 -0.799 -2.743
H 2.873 -0.708 -0.813
H 1.590 1.966 -0.320
H 1.650 2.067 -2.077
H -1.948 1.571 -0.442

19
product, +21.3 kcal/mol relative to the reactant
C -1.669 -1.912 1.405
C -1.485 -0.467 1.164
N -0.460 -0.051 0.423
C 0.481 -0.827 -0.180
Si 1.808 -0.086 -1.171
C 1.103 1.624 -1.599
O -0.208 1.835 -1.006
C -0.360 1.412 0.268
F 0.692 1.821 1.049
H -1.822 -2.455 0.464
H -2.527 -2.087 2.048
H -2.150 0.286 1.551
H 0.355 -1.887 -0.027
H -0.781 -2.348 1.874
H 2.070 -0.884 -2.388
H 3.114 0.106 -0.496
H 1.757 2.436 -1.281
H 0.931 1.729 -2.668
H -1.274 1.849 0.659

Bond lengths, start to saddle to product (Å; atoms in order): C4-H14 1.09, 1.54, 2.85; C1-H14 2.56, 1.39, 1.10